Calculated reactions (gas phase, electronic energies; relative to separate molecules; products apart, ions in contact; closed-shell steps only)

C[BH:3]C.[O-][N+:1](/C=C/C(F)(F)F)=[O:2] → C[B:3](C)[O:2][NH+:1]([O-])/C=C/C(F)(F)F (addition): broken B3–H4; formed N1–H4, O2–B3; ΔE -140 ± 4 kJ/mol; barrier 75 ± 4 kJ/mol

C[BH:4]C.[O-][N+:2](/[CH:1]=C/C(F)(F)F)=[O:3] → C[B:4](C)[O:3][N:2]=O.FC(F)(F)C=[CH2:1] (exchange): broken C1–N2, B4–H5; formed C1–H5, O3–B4; ΔE -202 ± 4 kJ/mol; barrier 76 ± 4 kJ/mol

C[BH:4][CH3:3].FC(F)(F)/C=C/[N+](=[O:1])[O-:2] → C[BH-:4]1[OH+:2]N(/C=C/C(F)(F)F)[O:1][CH2:3]1 (two become one): broken C3–H5; formed O1–C3, O2–B4, O2–H5; ΔE -16 ± 4 kJ/mol; barrier 193 ± 9 kJ/mol

C[BH:3]C.O=[N+]([O-])/[CH:2]=[CH:1]/Br → C[B:3](C)[CH:1](Br)[CH2:2][N+](=O)[O-] (addition): broken B3–H4; formed C1–B3, C2–H4; ΔE -180 ± 3 kJ/mol; barrier 42 ± 3 kJ/mol

C[BH:3]C.[O-][N+](/C=[CH:1]/Br)=[O:2] → C[B:3](C)[O:2]/[N+]([O-])=C\[CH2:1]Br (addition): broken B3–H4; formed C1–H4, O2–B3; ΔE -235 ± 3 kJ/mol; barrier 45 ± 3 kJ/mol

C[BH:3]C.O=[N+:1](/C=C/Br)[O-:2] → C[B:3](C)[O:2][NH+:1]([O-])/C=C/Br (addition): broken B3–H4; formed N1–H4, O2–B3; ΔE -134 ± 3 kJ/mol; barrier 79 ± 3 kJ/mol

C[BH:3]C.[O-][N+](/C=[CH:1]/CCO)=[O:2] → C[B:3](C)[O:2]/[N+]([O-])=C\[CH2:1]CCO (addition): broken B3–H4; formed C1–H4, O2–B3; ΔE -208 ± 3 kJ/mol; barrier 47 ± 3 kJ/mol

C[BH:4][CH3:3].OCC/C=C/[N+](=[O:1])[O-:2] → C[BH-:4]1[OH+:2]N(/C=C/CCO)[O:1][CH2:3]1 (two become one): broken C3–H5; formed O1–C3, O2–B4, O2–H5; ΔE +2 ± 3 kJ/mol; barrier 211 ± 9 kJ/mol

C[BH:4]C.OCC/C=[CH:1]/[N+](=[O:2])[O-:3] → C[BH-:4](C)[O:2][N+](=[C:1]=CCCO)[OH:3] (addition): broken C1–H5; formed O2–B4, O3–H5; ΔE +113 ± 3 kJ/mol; barrier 258 ± 3 kJ/mol

CC[OH:4].CN(C)/C=[CH:1]/[N+:2]([O-])=[O:3] → CC[O:4]/[CH:1]=C/N(C)C.O=[N:2][OH:3] (exchange): broken C1–N2, O4–H5; formed C1–O4, O3–H5; ΔE +32 ± 3 kJ/mol; barrier 280 ± 3 kJ/mol

CC[OH:4].O=[N+:2](/[CH:1]=C/[SiH3])[O-:3] → CC[O:4]/[CH:1]=C/[SiH3].O=[N:2][OH:3] (exchange): broken C1–N2, O4–H5; formed C1–O4, O3–H5; ΔE -25 ± 3 kJ/mol; barrier 183 ± 3 kJ/mol

CC[OH:3].COC/C=[CH:1]/[N+:2](=O)[O-] → CC[OH+:3]/[CH:1]=C/COC.O=[N:2][O-] (substitution at carbon): broken C1–N2; formed C1–O3; ΔE +238 ± 3 kJ/mol; barrier 275 ± 3 kJ/mol

CC[OH:4].COC/C=[CH:1]/[N+:2](=O)[O-:3] → CC[O:4]/[CH:1]=C\COC.O=[N:2][OH:3] (exchange): broken C1–N2, O4–H5; formed C1–O4, O3–H5; ΔE 0 ± 3 kJ/mol; barrier 307 ± 3 kJ/mol

O=[N+]([O-])[CH:2]=[CH2:1].[O+](=[CH2:3])[O-:4] → O=[N+]([O-])[CH:2]1[CH2:1][CH2:3]O[O:4]1 ([3+2] cycloaddition): formed C1–C3, C2–O4; ΔE -277 ± 2 kJ/mol; barrier -14 ± 2 kJ/mol

O=[N+]([O-])[CH:2]=[CH2:1].[O+](=[CH2:3])[O-:4] → O=[N+]([O-])[CH:2]1[CH2:1][O:4]O[CH2:3]1 ([3+2] cycloaddition): formed C1–O4, C2–C3; ΔE -269 ± 2 kJ/mol; barrier -12 ± 2 kJ/mol

C=C[N+]([O-])=[O:1].C=[O+:2][O-:3] → C=C[N+](=O)[O:1][O-:3].C=[O:2] (substitution at oxygen): broken O2–O3; formed O1–O3; ΔE -2 ± 2 kJ/mol; barrier 88 ± 2 kJ/mol

C[Si](C)(C)/[CH:1]=[CH:2]/[N+](=O)[O-].[O+](=[CH2:3])[O-:4] → C[Si](C)(C)[C@@H:1]1[C@@H:2]([N+](=O)[O-])[CH2:3]O[O:4]1 ([3+2] cycloaddition): formed C1–O4, C2–C3; ΔE -259 ± 4 kJ/mol; barrier -19 ± 4 kJ/mol